Calculated reactions, lowest barriers found (gas phase, electronic energies; relative to separate molecules; closed-shell steps only)

reactant: C=C1COC(C)C(F)=C1C
product: CC1=C2CO[C@@H](C)[C@@]1(F)C2
barrier: 67 ± 1 kcal/mol
reaction energy: 46 ± 1 kcal/mol

reactant: C=C1COC(C)C(F)=C1C
product: C=C/C(F)=C(/C)C(=C)CO
barrier: 74 ± 1 kcal/mol
reaction energy: 16 ± 1 kcal/mol

reactant: C=C1COC(C)C(F)=C1C
product: C=C(C=O)C(C)/C(F)=C\C
barrier: 83 ± 1 kcal/mol
reaction energy: 8 ± 1 kcal/mol

* * *

reactant: CC#CCSS.C[C@@H]1CO[C@@H]1S
product: C/C=C(\CSS)S[C@H]1OC[C@H]1C
barrier: 51 ± 1 kcal/mol
reaction energy: -35 ± 1 kcal/mol

reactant: CC#CCSS.C[C@@H]1CO[C@@H]1S
product: C[C@@H]1CO[C@@H]1S[C@@H]1CSS[C@@H]1C
barrier: 53 ± 2 kcal/mol
reaction energy: -49 ± 1 kcal/mol

* * *

reactant: Nc1on(F)osc1N.O=C=C=NO
product: N=C1SON(F)OC1(N)C(=C=O)NO
barrier: 22 ± 1 kcal/mol
reaction energy: -30 ± 1 kcal/mol